Calculated reaction energies (gas phase, electronic energies; products apart; closed-shell steps only; machine-learned potential, ±0.6 kcal/mol)

Reactions of C=C=C(C(O)=S)C(Cl)Cl
1. CC#CC(Cl)Cl.O=C=S; ΔE -7.5 kcal/mol
2. C#C/C(=C\Cl)C(O)=S.Cl; ΔE 14.3 kcal/mol
3. C=C=CC(Cl)Cl.O=C=S; ΔE -8.7 kcal/mol

Reactions of CC[C@H]1C[C@@H](NC)C=C1C
1. C=N.CC[C@H]1CC=C[C@@H]1C; ΔE 17.5 kcal/mol

Reactions of NO[C@H]1[C@H]2N[C@@]12O
1. NO/C=C/N[C]O; ΔE -21.2 kcal/mol

Reactions of CC#CC(=C=CN)CF
1. C/C=C1C(C=N)=C/1CF; ΔE 7.0 kcal/mol

Reactions of C=NOCC(=C)C(C)C
1. C=C(CCN=O)C(C)C; ΔE 4.9 kcal/mol
2. [CH]NOCC(=C)C(C)C; ΔE 41.3 kcal/mol
3. C=C1CONCCC1C; ΔE -8.1 kcal/mol

Reactions of CC=C=C1OC=CC(O)=C1O
1. CC=C=C=C(O)/C(O)=C\C=O; ΔE 13.4 kcal/mol
2. CC=C=C1OCC=C(O)C1=O; ΔE -4.6 kcal/mol